Calculated relative energies of isomers, kcal/mol (gas phase, no zero-point energy; best shapes found; ±0.7 kcal/mol)

C=CCS/C(=C\O)N=C=O < O/C=C1/N=C2OCC2CS1 < CC1CO/C1=N/C(=S)C=O < OCC1=NC2=C(CO2)CS1 < OC[C@@]12N=C3OC[C@H]3[C@@H]1S2 < O/C=C1/N=C=C(CO)CS1
0.0, 11.9, 13.5, 25.3, 35.1, 43.3